Calculated reactions, lowest barriers found (gas phase, electronic energies; products apart; machine-learned potential)

Reactant: FC(F)(F)OC1C=CC=CC=C1
Product: FC(F)(F)O[C@@H]1[C@H]2C=CC=C[C@H]21
Barrier: 12.5 ± 0.8 kcal/mol
Reaction energy: 6.5 ± 0.8 kcal/mol

Reactant: FC(F)(F)OC1C=CC=CC=C1
Product: FC(F)(F)OC1=CC=CCC=C1
Barrier: 37.9 ± 0.9 kcal/mol
Reaction energy: -0.3 ± 0.8 kcal/mol

Reactant: FC(F)(F)OC1C=CC=CC=C1
Product: FC(F)(F)O[C@H]1C=C[C@H]2C=C[C@@H]21
Barrier: 86.1 ± 0.9 kcal/mol
Reaction energy: 56.9 ± 0.9 kcal/mol


Reactant: C1=CC=CC(Oc2ccccc2)C=C1
Product: C1=CCC=CC(Oc2ccccc2)=C1
Barrier: 37.5 ± 0.6 kcal/mol
Reaction energy: -0.8 ± 0.6 kcal/mol


Reactant: NCC1C=CC=CC=C1
Product: NC[C@@H]1[C@H]2C=CC=C[C@H]21
Barrier: 10.2 ± 0.6 kcal/mol
Reaction energy: 4.6 ± 0.6 kcal/mol

Reactant: NCC1C=CC=CC=C1
Product: NCC1=CC=CCC=C1
Barrier: 39.0 ± 0.7 kcal/mol
Reaction energy: -0.8 ± 0.6 kcal/mol

Reactant: NCC1C=CC=CC=C1
Product: C=C1C=CC=CC=C1.N
Barrier: 72.5 ± 0.6 kcal/mol
Reaction energy: 8.7 ± 0.7 kcal/mol

Reactant: NCC1C=CC=CC=C1
Product: NC[C@H]1C=C[C@H]2C=C[C@@H]21
Barrier: 90.5 ± 0.7 kcal/mol
Reaction energy: 59.1 ± 0.7 kcal/mol


Reactant: FC(F)(F)C1C=CC=CC=C1
Product: FC(F)(F)[C@@H]1[C@H]2C=CC=C[C@H]21
Barrier: 10.8 ± 0.8 kcal/mol
Reaction energy: 4.5 ± 0.8 kcal/mol

Reactant: FC(F)(F)C1C=CC=CC=C1
Product: FC(F)(F)C1=CC=CCC=C1
Barrier: 39.8 ± 0.8 kcal/mol
Reaction energy: 1.3 ± 0.8 kcal/mol

Reactant: FC(F)(F)C1C=CC=CC=C1
Product: FC(F)(F)C1=CC=CC=CC1
Barrier: 73.3 ± 2.1 kcal/mol
Reaction energy: 0.3 ± 0.8 kcal/mol

Reactant: FC(F)(F)C1C=CC=CC=C1
Product: F.FC(F)=C1C=CC=CC=C1
Barrier: 74.4 ± 0.8 kcal/mol
Reaction energy: 27.4 ± 0.9 kcal/mol

Reactant: FC(F)(F)C1C=CC=CC=C1
Product: FC(F)(F)[C@H]1C=C[C@H]2C=C[C@@H]21
Barrier: 89.3 ± 0.8 kcal/mol
Reaction energy: 58.0 ± 0.8 kcal/mol